Easiest reactions found, calculated (gas phase, no zero-point energy; relative to separate molecules; products apart, ions in contact; machine-learned potential, ±0.6 kcal/mol)

CN(C)C.N#CCC(=O)O
1. C[NH+](C)C.N#C/C=C(\[O-])O; Ea = 7.4 kcal/mol, energy change -3.6 kcal/mol
2. C/N=C(/CC(=O)O)N(C)C; Ea = 75.1 kcal/mol, energy change -8.8 kcal/mol
3. CN(C)CC(O)(O)CC#N; Ea = 82.0 kcal/mol, energy change -7.0 kcal/mol

C=CO.N#CB(O)O
1. N=C(CC=O)B(O)O; Ea = 26.9 kcal/mol, energy change -9.7 kcal/mol
2. CC(O)OB(O)C#N; Ea = 30.4 kcal/mol, energy change -19.3 kcal/mol
3. O=CC/N=C/B(O)O; Ea = 44.7 kcal/mol, energy change -2.0 kcal/mol
4. C=COC(=N)B(O)O; Ea = 53.3 kcal/mol, energy change -0.6 kcal/mol

CCO.COC(=O)C#N
1. CCOC(O)(C#N)OC; Ea = 37.8 kcal/mol, energy change -3.1 kcal/mol
2. CCOC(=O)C#N.CO; Ea = 43.7 kcal/mol, energy change -0.2 kcal/mol
3. CCOC(=N)C(=O)OC; Ea = 49.2 kcal/mol, energy change -19.8 kcal/mol
4. COC(=O)C(=N)CCO; Ea = 90.5 kcal/mol, energy change -16.8 kcal/mol
5. COC(O)=C=NCCO; Ea = 92.5 kcal/mol, energy change 36.2 kcal/mol

C=CN(C)C.N#CC=O
1. CN(C)C(C#N)CC=O; Ea = 17.2 kcal/mol, energy change -29.8 kcal/mol
2. CN(C)C1CC(C=O)=N1; Ea = 38.3 kcal/mol, energy change -6.4 kcal/mol
3. CN(C)C1CN=C=CO1; Ea = 39.1 kcal/mol, energy change 28.5 kcal/mol
4. CN(C)C1COC=C=N1; Ea = 44.2 kcal/mol, energy change 30.1 kcal/mol
5. CN(C)/C=C/C(=N)C=O; Ea = 51.3 kcal/mol, energy change -23.5 kcal/mol